Isomers by computed energy, kcal/mol (gas phase, no zero-point energy; best shapes found; ±0.6 kcal/mol)

C/C(C=S)=C1\SC1C < CC1CC(C=S)=C1S < C=C(C=S)/C(S)=C\C
0.0, 3.0, 3.8

---

N=C(Cl)/C=C(/S)SSN < NSN/C(Cl)=C\C(=S)S < NSSC1(S)C=C(Cl)N1 < N=C(Cl)CC1(S)SS1=N
0.0, 1.6, 20.1, 22.0